Calculated reactions, lowest barriers found (gas phase, electronic energies; reactants and products apart; closed-shell steps only; machine-learned potential)

# CC[C@H]1O[C@@H]1/N=C(/O)Cl
  CC[C@H]1O[C@@H]1N=C=O.Cl   barrier 28.0 ± 0.6 kcal/mol; ΔE = -2.0 ± 0.6 kcal/mol  (loss of hydrogen chloride)
  CC[C@H]1O[C@@H]1NC(=O)Cl   barrier 35.2 ± 0.6 kcal/mol; ΔE = -17.1 ± 0.6 kcal/mol  ([1,3] hydrogen shift)
  CC[C@@H]1C=N[C@](O)(Cl)O1   barrier 50.4 ± 0.6 kcal/mol; ΔE = -21.7 ± 0.6 kcal/mol  ([1,3] shift of a group)
  C/C=C\C(O)/N=C(/O)Cl   barrier 63.2 ± 0.6 kcal/mol; ΔE = -9.5 ± 0.6 kcal/mol

* * *

# CS[C@H](C)C[C@@](N)(O)CF
  CSC(C)CC(=O)CF.N   barrier 46.2 ± 0.7 kcal/mol; ΔE = 11.4 ± 0.7 kcal/mol  (loss of ammonia)
  CSC(C)CC(=N)CF.O   barrier 63.0 ± 0.7 kcal/mol; ΔE = 15.1 ± 0.7 kcal/mol  (loss of water)

* * *

# C[SiH2][C@]1(C(C)=S)C[C@@H]1F
  C[SiH2]C(/C=C/F)=C(\C)S   barrier 40.4 ± 0.7 kcal/mol; ΔE = -3.7 ± 0.6 kcal/mol
  C=C(F)/C([SiH2]C)=C(/C)S   barrier 45.0 ± 2.2 kcal/mol; ΔE = -6.7 ± 0.6 kcal/mol
  C[SiH2]/C(=C\CF)C(C)=S   barrier 59.0 ± 0.7 kcal/mol; ΔE = -3.5 ± 0.6 kcal/mol

* * *

# C=NC(=C)CN.CSC1=CCN1
  C=C(CN)NCC1CN=C1SC   barrier 18.0 ± 0.9 kcal/mol; ΔE = -37.7 ± 0.8 kcal/mol  (addition)

* * *

# CC1=C(N)[C@H](N=S)[C@@H](O)[C@@H]1Cl
  C[C@@]12C(=[NH2+])[C@@H]([C@@H](O)[C@@H]1Cl)N2[S-]   barrier 26.4 ± 2.2 kcal/mol; ΔE = 21.8 ± 2.1 kcal/mol  (ring closure (ring of 4))
  C/C(=C(N)/C=N/S)C(Cl)C=O   barrier 31.2 ± 2.1 kcal/mol; ΔE = -5.5 ± 2.1 kcal/mol
  CC(=C=N)[C@@H](Cl)[C@H](O)/C=N/S   barrier 41.7 ± 2.1 kcal/mol; ΔE = 11.5 ± 2.1 kcal/mol
  CC1=C(N)/C(=N/S)[C@@H](O)[C@@H]1Cl   barrier 48.0 ± 2.2 kcal/mol; ΔE = -24.1 ± 2.1 kcal/mol  ([1,3] hydrogen shift)
  CC1=C([NH-])[C@H]([NH+]=S)[C@@H](O)[C@@H]1Cl   barrier 50.7 ± 2.2 kcal/mol; ΔE = 12.8 ± 2.1 kcal/mol  ([1,4] hydrogen shift)
  C[C@H](/C(N)=C/N=S)[C@@H](Cl)C=O   barrier 52.7 ± 2.2 kcal/mol; ΔE = 0.2 ± 2.1 kcal/mol

* * *

# N=C(P)CPCl.NC(=O)CCF
  N=C(CPCl)PN.O=CCCF   barrier 64.5 ± 0.8 kcal/mol; ΔE = 9.4 ± 0.8 kcal/mol

* * *

# CC(C)/C=C1\OC1C
  CC(C)[C@H]1C(=O)[C@@H]1C   barrier 28.4 ± 2.0 kcal/mol; ΔE = -7.5 ± 0.3 kcal/mol  ([1,3] shift of a group)

* * *

# CC12NCN1/C2=C/O
  CC1=[NH+]C[N-]/C1=C/O   barrier 7.0 ± 0.6 kcal/mol; ΔE = -18.9 ± 2.1 kcal/mol  (ring opening)
  CC12[NH2+]CN1/C2=C/[O-]   barrier 30.8 ± 0.6 kcal/mol; ΔE = 27.2 ± 0.6 kcal/mol  ([1,5] hydrogen shift)